[1,5] hydrogen shift: 6 computed examples (gas phase, electronic energies; closed-shell steps only; from a machine-learned potential)

(reaction energy; kcal/mol)
C=CN(C)C(=C)/C=N/N | C=CN(C)/C(C)=C/N=N | 0.3 ± 0.6
CSc1csc(O)n1 | C=[S+]C1=CSC(O)[N-]1 | 58.0 ± 2.1
C=NC1=C(N)C(=S)C1 | C=NC1=CC(S)=C1N | 44.0 ± 0.6
CC#C/C(N)=C/C(C)=O | C=C=C=C(N)CC(C)=O | 19.2 ± 0.6
C/C=C/C1=NCC1 | CC/C=C1/CC=N1 | 6.7 ± 0.5
O=C1CC=C(F)C(=O)C1=S | O=C1C=CC(F)=C(O)C1=S | -8.3 ± 0.7